Lowest calculated barriers found (gas phase, no zero-point energy; products apart; closed-shell steps only; machine-learned potential)

Reactions of CC(C)[C@]1(F)N[C@@H](S)C=C1F
1. CC(C)[C@]1(F)[NH2+][C@@H]([S-])C=C1F; ΔE = +1.12 ± 0.03 eV, barrier 1.52 ± 0.03 eV
2. CC(C)C1=NC(S)C=C1F.F; ΔE = +0.33 ± 0.03 eV, barrier 1.67 ± 0.03 eV
3. CC(C)=C1NC(S)C=C1F.F; ΔE = +0.51 ± 0.03 eV, barrier 1.94 ± 0.03 eV
4. CC(C)C1(F)N=CC=C1F.S; ΔE = +0.82 ± 0.03 eV, barrier 1.98 ± 0.03 eV
5. CC(C)[C@]1(F)N[C@H]2S[C@H]2[C@@H]1F; ΔE = -0.13 ± 0.03 eV, barrier 2.63 ± 0.03 eV
6. C=CC.FC1=C(F)NC(S)C1; ΔE = +1.63 ± 0.03 eV, barrier 3.19 ± 0.03 eV

Reactions of S=C1CO[C@H]2O[C@@H]12
1. O=C1CC(=S)CO1; ΔE = -1.69 ± 0.02 eV, barrier 1.97 ± 0.09 eV
2. O=C1COCC1=S; ΔE = -0.61 ± 0.02 eV, barrier 2.17 ± 0.02 eV
3. OC1C=[O+]C=C1[S-]; ΔE = +0.88 ± 0.09 eV, barrier 2.47 ± 0.02 eV
4. SC1=CO[C@H]2O[C@@H]12; ΔE = +0.02 ± 0.02 eV, barrier 2.67 ± 0.02 eV
5. O=COCC1=CS1; ΔE = +0.61 ± 0.02 eV, barrier 2.76 ± 0.02 eV
6. O=COCC1=[SH]#C1; ΔE = +1.68 ± 0.02 eV, barrier 3.37 ± 0.02 eV

Reactions of CO[C@H](O)[C@H](O)Cc1ccc(C#N)cc1
1. CO.N#Cc1ccc(CC(O)C=O)cc1; ΔE = +0.71 ± 0.05 eV, barrier 2.02 ± 0.05 eV
2. CO.N#Cc1ccc(C/C(O)=C\O)cc1; ΔE = +1.11 ± 0.05 eV, barrier 3.40 ± 0.05 eV
3. COC(O)C=O.Cc1ccc(C#N)cc1; ΔE = +0.80 ± 0.05 eV, barrier 3.98 ± 0.05 eV

Reactions of CCCC(C)N=S
1. C/C=N/S.C=CC; ΔE = +0.37 ± 0.09 eV, barrier 1.61 ± 0.09 eV
2. CCC/C(C)=N/S; ΔE = -0.86 ± 0.09 eV, barrier 2.40 ± 0.09 eV
3. CCC/C(C)=N\S; ΔE = -0.85 ± 0.09 eV, barrier 2.41 ± 0.09 eV
4. CCC/C=N/SC; ΔE = -0.69 ± 0.09 eV, barrier 2.65 ± 0.09 eV

Reactions of CCCC(=S)S
1. C=C.C=C(S)S; ΔE = +1.56 ± 0.02 eV, barrier 2.42 ± 0.02 eV
2. CCC=C(S)S; ΔE = +0.35 ± 0.02 eV, barrier 2.56 ± 0.02 eV
3. CCC=C=S.S; ΔE = +1.29 ± 0.02 eV, barrier 3.08 ± 0.02 eV
4. CCC.S=C=S; ΔE = -0.17 ± 0.02 eV, barrier 3.30 ± 0.02 eV
5. SC1(S)CCC1; ΔE = +0.60 ± 0.02 eV, barrier 3.49 ± 0.02 eV

Reactions of COC(C)=C=C(O)S
1. CO/C(C)=C/C(O)=S; ΔE = -1.44 ± 0.02 eV, barrier 1.36 ± 0.02 eV
2. CC#CC(O)=S.CO; ΔE = +0.24 ± 0.02 eV, barrier 1.51 ± 0.02 eV
3. CO/C(C)=C\C(O)=S; ΔE = -1.23 ± 0.02 eV, barrier 1.52 ± 0.02 eV
4. CC#CC(=O)S.CO; ΔE = +0.18 ± 0.02 eV, barrier 1.53 ± 0.03 eV
5. COC(C)=C=C=O.S; ΔE = +0.39 ± 0.03 eV, barrier 1.96 ± 0.03 eV
6. COC(C)=C=C=S.O; ΔE = +0.05 ± 0.03 eV, barrier 2.07 ± 0.02 eV
7. C=O.CC#CC(O)S; ΔE = +0.74 ± 0.02 eV, barrier 2.41 ± 0.03 eV